Calculated reactions, lowest barriers found (electronic energies, gas phase; relative to separate molecules; machine-learned potential, ±0.9 kcal/mol)

From CC1=NCC1S.O=c1cc(O)so1
* C[C@@]1([C@H]2C(=O)OSC2=O)NC[C@H]1S, Ea = -1.7 kcal/mol; reaction energy -25.7 kcal/mol
* C[C@@]1([C@@]2(O)CC(=O)OS2)N=C[C@H]1S, Ea = 46.1 kcal/mol; reaction energy -13.6 kcal/mol
* C[C@@]12OC3=C[C@](O)(SO3)N1C[C@H]2S, Ea = 58.6 kcal/mol; reaction energy 54.8 kcal/mol